Easiest reactions found, calculated (gas phase, no zero-point energy; relative to separate molecules; products apart, ions in contact; closed-shell steps only; from a machine-learned potential)

Start: CCN(C[SiH3])OC(C)O

| product | barrier (kJ/mol) | reaction energy (kJ/mol) |
|---|---|---|
| C=NCC.CC(O)O[SiH3] | 139 ± 3 | -161 ± 3 |
| CC[NH+](C[SiH2-])OC(C)O | 232 ± 3 | 182 ± 3 |
| CC(O)O.CC/N=C\[SiH3] | 238 ± 3 | -53 ± 3 |
| CCN(OC(C)O)[SiH2]C | 337 ± 3 | -101 ± 3 |

Start: C[C@H]1C=N[C@@H]1O.NC(=S)/C=C\Cl

| product | barrier (kJ/mol) | reaction energy (kJ/mol) |
|---|---|---|
| C[C@@H]1C(O)=N[C@@H]1[C@@H](CCl)C(N)=S | 126 ± 4 | -173 ± 4 |
| C[C@H]1C=N[C@@H]1O[C@H](CCl)C(N)=S | 204 ± 4 | -73 ± 4 |

Start: C/C=C(/CNN)OC

| product | barrier (kJ/mol) | reaction energy (kJ/mol) |
|---|---|---|
| CC(C)C(=O)CNN | 312 ± 2 | -107 ± 2 |
| C=CC(=C)OC.NN | 312 ± 2 | 54 ± 2 |
| CC=C=CNN.CO | 336 ± 2 | 105 ± 2 |

Start: CNSN=S.N[C@H]1C(S)[C@@H]1N

| product | barrier (kJ/mol) | reaction energy (kJ/mol) |
|---|---|---|
| CN/[S+]=N/S.N[C@H]1C([S-])[C@@H]1N | 142 ± 9 | 91 ± 9 |
| CNSN1S[C@H](N)[C@@H](N)[C@H]1S | 152 ± 9 | -181 ± 9 |
| CNS.N[C@H]1C(SN=S)[C@@H]1N | 187 ± 9 | 36 ± 9 |

Start: O=C1N[SiH2]CO1

| product | barrier (kJ/mol) | reaction energy (kJ/mol) |
|---|---|---|
| OC1=N[SiH2]CO1 | 209 ± 2 | 59 ± 2 |
| C1O[SiH2]1.N=C=O | 237 ± 2 | 188 ± 2 |
| O=C=N[SiH2]CO | 317 ± 2 | 21 ± 2 |
| O=[C-]/[NH+]=[SiH]\CO | 341 ± 2 | 284 ± 2 |
| N=[SiH]COC=O | 381 ± 2 | 192 ± 2 |
| O=CN[SiH2]C=O | 389 ± 2 | 76 ± 2 |

Start: COCC(C)/N=C/CN

| product | barrier (kJ/mol) | reaction energy (kJ/mol) |
|---|---|---|
| COCC(C)N/C=C/N | 285 ± 3 | 14 ± 3 |
| COCC(C)/N=[C-]/C[NH3+] | 286 ± 3 | 284 ± 3 |
| C/C=N\C(C)CN.C=O | 369 ± 3 | 42 ± 3 |
| C=O.CC(C)/N=C/CN | 382 ± 9 | 32 ± 3 |
| C.COC/C=N/C=C\N | 416 ± 3 | 54 ± 3 |